Calculated reactions, lowest barriers found (gas phase, no zero-point energy; relative to the pair in contact; products in contact; from a machine-learned potential)

N=CF.[N-]=[N+]=[N-]
→ F.[C-]#N.[N-]=[N+]=N: ΔE -15.1 ± 0.4 kcal/mol; barrier 19.5 ± 0.4 kcal/mol  (loss of hydrogen fluoride)
→ FC1N=N[N-]N1: ΔE 12.8 ± 0.5 kcal/mol; barrier 31.8 ± 0.4 kcal/mol  ([3+2] cycloaddition)

---

CC(=O)OC=N.[CH2-]C#N
→ C#N.CC#N.CC(=O)[O-]: ΔE -40.0 ± 0.6 kcal/mol; barrier 4.1 ± 0.6 kcal/mol  (loss of hydrogen cyanide)
→ C=C([O-])OC=N.CC#N: ΔE -14.9 ± 0.6 kcal/mol; barrier 7.9 ± 0.6 kcal/mol  (hydrogen transfer between molecules)
→ CC(=O)O[CH-]NCC#N: ΔE 25.8 ± 0.6 kcal/mol; barrier 34.8 ± 0.7 kcal/mol  (addition)

---

C=N.O=N[O-]
→ C=NN=O.[OH-]: ΔE 42.2 ± 0.3 kcal/mol; barrier 47.8 ± 0.4 kcal/mol
→ [NH-]C(O)N=O: ΔE 11.6 ± 0.4 kcal/mol; barrier 65.5 ± 0.4 kcal/mol